Calculated reaction energies (gas phase, no zero-point energy; products apart; closed-shell steps only; ±0.6 kcal/mol)

COC[C@@H:2]1N[C@H:1]1C(=O)OC>>COC/[CH:2]=[NH+]/[CH:1]=C(\[O-])OC
broken C1-C2
reaction energy 9.9 kcal/mol

COC(=O)[C@@H]1N[C@H:1]1[CH2:2][O:3]C>>COC(=O)C1N[C:1]1=[CH2:2].C[OH:3]
broken C1-H4, C2-O3; formed O3-H4
reaction energy 25.9 kcal/mol

COC[C@@H]1N[C@H:1]1C(OC)=[O:2]>>COCC1N/[C:1]1=C(\OC)[OH:2]
broken C1-H3; formed O2-H3
reaction energy 42.5 kcal/mol

ClC[C@H]1[C@H:1]([CH2:3]C#[CH:4])[NH:2]1>>C(=[CH2:3])=[CH2:4].ClCC1[CH:1]=[N:2]1
broken C1-C3, N2-H5; formed C4-H5
reaction energy 33.5 kcal/mol

ClC[C@H:3]1[C@H:1]([CH2:4]C#[CH:5])[NH:2]1>>ClC[CH:3]([CH:1]=[NH:2])[CH:5]=C=[CH2:4]
broken C1-C4, N2-C3; formed C3-C5
reaction energy -13.6 kcal/mol

C#CC[C@H:1]1[NH:2][C@@H:3]1CCl>>C#CC/[CH:1]=[N:2]/[CH2:3]CCl
broken C1-C3, N2-H4; formed C3-H4
reaction energy -9.9 kcal/mol

ClC[C@@H:2]1N[C@H:1]1[CH2:3]C#[CH:4]>>C(=[CH2:3])=[CH2:4].ClC[C:2]1=[CH:1]N1
broken C1-C3, C2-H5; formed C4-H5
reaction energy 65.7 kcal/mol

ClC[C@H]1[C@H](C[C:2]#[CH:3])[NH:1]1>>ClC[C@H]1[C@@H]2C[C:2](=[CH2:3])[N:1]12
broken N1-H4; formed N1-C2, C3-H4
reaction energy -4.0 kcal/mol